Calculated start, saddle point and product (electronic energies, gas phase; ±0.7 kcal/mol)

CCC1(C)C/C(=C/P)ON1 → C=C(CP)O/N=C(\C)CC

24
reactant, positions in Å
C -1.57 -2.08 1.71
C -0.19 -1.50 1.43
C -0.19 -0.30 0.50
C -1.07 0.84 1.00
C 1.22 0.21 0.19
C 1.04 0.79 -1.18
C 1.77 1.71 -1.81
P 1.54 2.28 -3.52
O -0.10 0.26 -1.75
N -0.67 -0.71 -0.84
H -2.19 -1.38 2.28
H -2.10 -2.32 0.79
H -1.49 -3.00 2.30
H 0.45 -2.28 0.99
H 0.29 -1.21 2.36
H -2.11 0.53 1.03
H -0.75 1.15 1.99
H -0.99 1.70 0.33
H 1.93 -0.62 0.16
H 1.59 0.95 0.90
H 2.63 2.09 -1.28
H 0.33 1.60 -3.78
H 0.90 3.51 -3.25
H -0.17 -1.57 -1.08

24
transition state, 73.0 kcal/mol above the reactant
C -1.75 -2.43 0.74
C -0.44 -1.67 0.95
C -0.56 -0.22 0.61
C -1.26 0.72 1.53
C 1.64 1.95 0.62
C 1.35 1.57 -0.66
C 2.11 1.05 -1.70
P 1.57 0.63 -3.36
O -0.08 1.44 -0.92
N -0.29 0.12 -0.62
H -2.55 -2.02 1.34
H -2.05 -2.39 -0.30
H -1.62 -3.48 1.02
H 0.36 -2.11 0.36
H -0.14 -1.73 2.00
H -2.30 0.39 1.64
H -0.79 0.70 2.51
H -1.25 1.73 1.13
H 2.66 1.93 0.95
H 0.91 2.48 1.21
H 3.18 1.08 -1.58
H 0.49 -0.28 -3.14
H 0.66 1.68 -3.65
H 0.26 -0.48 -1.24

24
product, 4.7 kcal/mol relative to the reactant
C -2.14 -2.48 -0.26
C -0.98 -2.16 0.68
C -0.74 -0.69 0.78
C -1.78 0.21 1.37
C 2.05 2.81 0.48
C 1.67 1.63 -0.00
C 2.41 0.87 -1.05
P 1.56 0.77 -2.71
O 0.46 1.13 0.44
N 0.38 -0.27 0.32
H -3.06 -2.00 0.07
H -1.92 -2.13 -1.27
H -2.32 -3.55 -0.30
H -0.07 -2.64 0.34
H -1.21 -2.55 1.68
H -2.60 -0.38 1.78
H -1.34 0.83 2.16
H -2.17 0.89 0.62
H 2.95 3.28 0.11
H 1.46 3.31 1.23
H 3.37 1.35 -1.22
H 0.27 0.44 -2.24
H 1.27 2.14 -2.83
H 2.60 -0.15 -0.74

Bond lengths, start to saddle to product (Å; atoms in order): C3–C5 1.53, 3.09, 4.48; N10–H24 1.02, 1.02, 2.46; C7–H24 3.88, 2.44, 1.09